Loss of formaldehyde, calculated (gas phase, no zero-point energy; products apart; closed-shell steps only; from a machine-learned potential)

barrier, reaction energy in kJ/mol
CC1=C[C@H](NCO)[C@H]1C | C=O.CC1=C[C@H](N)[C@H]1C | 168 ± 3 | 72 ± 3
CCC(N)(N)OCN | C=O.CCC(N)(N)N | 288 ± 3 | 75 ± 2
CNC(F)=C(CO)CO | C=O.CN/C(F)=C\CO | 279 ± 3 | 84 ± 3
CON(CSCO)C(C)N | C=O.CON(CS)C(C)N | 217 ± 3 | 76 ± 3
C#CC(=C)C(Cl)OC | C#C/C(C)=C\Cl.C=O | 222 ± 2 | 45 ± 2
C#CC(=C)C(Cl)OC | C#C/C(C)=C/Cl.C=O | 219 ± 2 | 44 ± 2
CCC(C)(C=O)/C=N/C | C/C=C(C)/C=N/C.C=O | 277 ± 3 | 111 ± 3
COC1(C)BC(O)=N1 | C=O.CC1=[N+]2[BH-]1C2O | 187 ± 2 | 103 ± 2
C=CC(C)(CN)OCF | C=CC(C)(F)CN.C=O | 285 ± 3 | 57 ± 3
OCC=C=C=CP | C=C=C=CP.C=O | 277 ± 9 | 84 ± 2
CC#CNSCO | C=O.CC=C=[NH+][S-] | 163 ± 2 | 109 ± 2
CC(CC=N)NCO | C=O.CC(N)CC=N | 170 ± 2 | 70 ± 2
OCC=C=C=CP | C#C/C=C\P.C=O | 178 ± 2 | 51 ± 2
C=C=CCONC#CN | C=C/C=C(/N)C#N.C=O | 187 ± 3 | -350 ± 3
OCSNNC=C(F)F | C=O.FC(F)=CNNS | 244 ± 3 | 90 ± 3